Calculated relative energies of isomers, kcal/mol (gas phase, electronic energies; best shapes found; ±0.3 kcal/mol)

CC#CCC=C=O  0.0
C/C=C1\CC1=C=O  12.0
CC#CCC#CO  31.4
C=C=C1C/C1=C\O  33.5